Calculated reactions, lowest barriers found (gas phase, no zero-point energy; relative to the pair in contact; products in contact; machine-learned potential, ±0.04 eV)

reaction, barrier, reaction energy (eV)
C=[N+]([O-])[O-].CC(=O)C/C=C\C#N -> C/C([O-])=C/C=C\C#N.C=[N+]([O-])O | 0.48 | +0.23
C=[N+]([O-])[O-].CC(=O)C/C=C\C#N -> C=C([O-])C/C=C\C#N.C[N+](=O)[O-] | 0.96 | +0.30
C=[N+]([O-])[O-].CC(=O)C/C=C\C#N -> C=C[CH-]C#N.C=[N+]([O-])OC(C)=O | 1.54 | +1.21